Calculated barriers (electronic energies, gas phase; machine-learned potential, ±0.6 kcal/mol)

Reactions of C1COC2(N=N1)O[SiH2]2
- O[SiH2]C1=NN=CCO1: barrier 29 kcal/mol
- [SiH3]OC1=NN=CCO1: barrier 31 kcal/mol
- [C]1/N=N\CCO[SiH2]O1: barrier 37 kcal/mol
- O[SiH2][C@]12N=NC[C@H]1O2: barrier 48 kcal/mol
- C=C/N=N\C1(O)O[SiH2]1: barrier 69 kcal/mol